Computed reactions, easiest found (electronic energies, gas phase; relative to separate molecules; products apart, ions in contact; closed-shell steps only; machine-learned potential)

**CC(Cl)(CCl)N1CO1**
* CC(Cl)(CCl)NC=O, barrier 162 ± 9 kJ/mol   energy change -279 ± 2 kJ/mol
* C/C(=C\Cl)N1CO1.Cl, barrier 179 ± 2 kJ/mol   energy change +80 ± 2 kJ/mol  (loss of hydrogen chloride)
* C=C(CCl)N1CO1.Cl, barrier 188 ± 2 kJ/mol   energy change +81 ± 2 kJ/mol  (loss of hydrogen chloride)
* C/C(CCl)=N\COCl, barrier 278 ± 9 kJ/mol   energy change -8 ± 2 kJ/mol
* C1NO1.C=C(Cl)CCl, barrier 293 ± 2 kJ/mol   energy change +109 ± 2 kJ/mol

**CCSPC.CP/C=C(/C)S**
* CCSP(C)C(C)(S)CPC, barrier 142 ± 3 kJ/mol   energy change -106 ± 3 kJ/mol  (addition)

**COOC[N+](=O)[O-].P**
* COOCN1O[PH3]O1, barrier 126 ± 2 kJ/mol   energy change -9 ± 2 kJ/mol  ([3+1] cycloaddition)
* COOCN(O)OP, barrier 181 ± 2 kJ/mol   energy change -41 ± 2 kJ/mol  (addition)
* COOCN=O.O=[PH3], barrier 216 ± 2 kJ/mol   energy change -71 ± 2 kJ/mol  (substitution at oxygen)

**COC(C)(CNO)SC**
* CO/C(C)=C\NO.CS, barrier 254 ± 3 kJ/mol   energy change +98 ± 3 kJ/mol  (loss of methanethiol)
* COC(C)(C=N)SC.O, barrier 265 ± 3 kJ/mol   energy change -99 ± 3 kJ/mol  (loss of water)
* C=C(CNO)SC.CO, barrier 305 ± 3 kJ/mol   energy change +85 ± 3 kJ/mol  (loss of methanol)
* CC(=O)CNO.CSC, barrier 324 ± 3 kJ/mol   energy change +9 ± 3 kJ/mol
* CC(=S)CNO.COC, barrier 333 ± 3 kJ/mol   energy change +102 ± 3 kJ/mol

**CC(N)C/N=C/O**
* CC(N)CNC=O, barrier 148 ± 2 kJ/mol   energy change -51 ± 2 kJ/mol  ([1,3] hydrogen shift)
* C[C@H]1CN[C@H](O)N1, barrier 251 ± 2 kJ/mol   energy change -4 ± 2 kJ/mol
* C=NCO.CC=N, barrier 275 ± 2 kJ/mol   energy change +147 ± 2 kJ/mol
* C=CN.C=NCO, barrier 297 ± 2 kJ/mol   energy change +160 ± 2 kJ/mol

**C=NC(C)(NC)SS**
* C=N/C(C)=N\C.SS, barrier 112 ± 2 kJ/mol   energy change +74 ± 2 kJ/mol
* C/N=C(\C)SS.C=N, barrier 251 ± 2 kJ/mol   energy change +73 ± 2 kJ/mol
* C=NS.CNC(C)=S, barrier 269 ± 2 kJ/mol   energy change +61 ± 2 kJ/mol

**NOC1CC=C(CO)O1**
* NO.OCc1ccco1, barrier 262 ± 3 kJ/mol   energy change +32 ± 3 kJ/mol
* OC[C@H]1O[C@H]2C[C@@H]1NO2, barrier 273 ± 9 kJ/mol   energy change -15 ± 3 kJ/mol
* C=C1C=CC(ON)O1.O, barrier 362 ± 3 kJ/mol   energy change +34 ± 3 kJ/mol  (loss of water)

**CCC(C)P(O)COC**
* CC/C(C)=P/COC.O, barrier 281 ± 3 kJ/mol   energy change +133 ± 3 kJ/mol  (loss of water)
* CCC(C)P=O.COC, barrier 296 ± 3 kJ/mol   energy change +80 ± 3 kJ/mol
* CCCC.COCP=O, barrier 314 ± 3 kJ/mol   energy change +89 ± 3 kJ/mol
* CCOP(O)C(C)CC, barrier 403 ± 9 kJ/mol   energy change -127 ± 3 kJ/mol
* CCC(CC)P(O)CO, barrier 445 ± 3 kJ/mol   energy change -40 ± 3 kJ/mol

**CC([O-])(F)OP(=O)(O)O**
* CC(O)(F)OP(=O)([O-])O, barrier 2 ± 3 kJ/mol   energy change -18 ± 3 kJ/mol  ([1,5] hydrogen shift)
* CC(=O)F.O=P([O-])(O)O, barrier 22 ± 3 kJ/mol   energy change +17 ± 3 kJ/mol  (dissociation)

**C=C(OC(C)(C)Br)C(N)N**
* Br.C=C(C)OC(=C)C(N)N, barrier 118 ± 3 kJ/mol   energy change +88 ± 3 kJ/mol  (loss of hydrogen bromide)
* C=C(OC(C)CBr)C(N)N, barrier 258 ± 3 kJ/mol   energy change +6 ± 3 kJ/mol
* CC(C)(Br)CC(=O)C(N)N, barrier 263 ± 9 kJ/mol   energy change -82 ± 3 kJ/mol  ([1,3] shift of a group)
* C=C(C=N)OC(C)(C)Br.N, barrier 279 ± 3 kJ/mol   energy change +52 ± 3 kJ/mol  (loss of ammonia)
* C=CC(N)=[NH2+].CC(C)=O.[Br-], barrier 284 ± 3 kJ/mol   energy change -109 ± 3 kJ/mol
* CC(C)(Br)O[C@]1(C)N[C@H]1N, barrier 323 ± 3 kJ/mol   energy change +35 ± 3 kJ/mol
* CC(C)(Br)O[C@]1(C)N[C@@H]1N, barrier 333 ± 3 kJ/mol   energy change +45 ± 3 kJ/mol
* Br.C#CC(N)N.CC(C)=O, barrier 387 ± 3 kJ/mol   energy change +172 ± 3 kJ/mol

**O=C(/C=C/CCl)CF**
* O/C(=C\C=C/Cl)CF, barrier 279 ± 2 kJ/mol   energy change +17 ± 2 kJ/mol  ([1,5] hydrogen shift)
* OC(/C=C/CCl)=C/F, barrier 283 ± 2 kJ/mol   energy change +44 ± 2 kJ/mol  ([1,3] hydrogen shift)
* O=C1[C@H](F)[C@H]1CCCl, barrier 293 ± 2 kJ/mol   energy change +121 ± 2 kJ/mol
* OC(=C=CCCl)CF, barrier 299 ± 2 kJ/mol   energy change +106 ± 2 kJ/mol  ([1,3] hydrogen shift)

**C=CBOC/C=C/C**
* C=C1BOCC1CC, barrier 233 ± 2 kJ/mol   energy change -71 ± 2 kJ/mol
* CC1CC=BOCC1, barrier 309 ± 2 kJ/mol   energy change +68 ± 2 kJ/mol